Isomers, calculated energies in kJ/mol (electronic energies, gas phase; best shapes found; from a machine-learned potential, ±3 kJ/mol)

isomer,energy
CC1=CC/C(=C/CC2CC2)O1,0
C/C=C/CC=C=CCC(C)=O,35
C=CCCC=C=CCC(C)=O,44
CC(=O)CC=C=CCC1CC1,67

isomer,energy
COC/C=C/C1CS(=O)(=O)C1,0
COCC=C=CCS(C)(=O)=O,46
COC/C=C1/CC=S(C)(=O)O1,169
COC/C=C1/C=C[SH](C)(=O)O1,221